[R]C(C)=O with hydroxylamine (addition): computed barriers for 8 substituents R (gas phase, electronic energies; relative to separate molecules; lowest routes found; from a machine-learned potential)

R = isopropyl: CC(=O)C(C)C.NO → CC(C)C(C)(O)NO

barrier, kcal/mol
CC(=O)C#N.NO → CC(O)(C#N)NO: 26.6 ± 0.5
COCC(C)=O.NO → COCC(C)(O)NO: 26.9 ± 0.6
CC(=O)C(N)=O.NO → CC(O)(NO)C(N)=O: 27.4 ± 0.6
CC=O.NO → CC(O)NO: 29.1 ± 0.4
CC(=O)C1CC1.NO → CC(O)(NO)C1CC1: 30.0 ± 0.6
CC(=O)OC(F)(F)F.NO → CC(O)(NO)OC(F)(F)F: 32.6 ± 0.7
CC(=O)C(C)C.NO → CC(C)C(C)(O)NO: 33.2 ± 0.6
CC(=O)O.NO → CC(O)(O)NO: 34.8 ± 0.4